Loss of propene: 6 computed examples (gas phase, no zero-point energy; closed-shell steps only; from a machine-learned potential, ±0.03 eV)

(barrier; eV)
CC[C@H](C(C)C)[C@@](C)(F)P → C=CC.CCCC(C)(F)P: 4.70
C=C=NC(C#N)C(C)C → C=C/N=C\C#N.C=CC: 2.42
C=C1C=NC1SCCC → C=C1C=NC1S.C=CC: 3.37
CCCO/C(CCl)=C(\C)F → C=CC.CC(F)C(=O)CCl: 1.95
CC#CC(CCC)OC → C=CC.CC=C=COC: 2.66
CC(C)C(C#CN)C#CF → C=CC.NC=C=CC#CF: 2.50